Calculated reactions (gas phase, no zero-point energy; reactants and products apart)

CC[C:1](C)=[NH:2].C[NH2:3]>>CC[C:1](C)([NH2:2])[NH:3]C
broken N3–H4; formed C1–N3, N2–H4
Ea = 41.5 ± 0.5 kcal/mol, reaction energy -12.9 ± 0.5 kcal/mol

CC[C:1](C)=[NH:2].N[CH3:3]>>CC[C:1](C)([NH2:2])[CH2:3]N
broken C3–H4; formed C1–C3, N2–H4
Ea = 61.7 ± 2.1 kcal/mol, reaction energy -17.2 ± 0.5 kcal/mol

C[C:1](=N)[CH2:2]C.C[NH2:3]>>C[C:1](=N)[NH:3]C.C[CH3:2]
broken C1–C2, N3–H4; formed C1–N3, C2–H4
Ea = 75.4 ± 0.5 kcal/mol, reaction energy -7.9 ± 0.5 kcal/mol


C[NH2:3].c1coc(C[CH:1]=[NH:2])c1>>C[NH:3][CH:1](Cc1ccco1)[NH2:2]
broken N3–H4; formed C1–N3, N2–H4
Ea = 40.3 ± 0.7 kcal/mol, reaction energy -16.6 ± 0.7 kcal/mol

C[NH2:3].N=CC[c:1]1cc[cH:2]o1>>C[NH:3][C:1]1(CC=N)C=C[CH2:2]O1
broken N3–H4; formed C1–N3, C2–H4
Ea = 52.9 ± 0.7 kcal/mol, reaction energy -4.2 ± 0.7 kcal/mol

C[NH2:3].N=CC[c:1]1occ[cH:2]1>>C[NH:3][C:1]1(CC=N)OC=C[CH2:2]1
broken N3–H4; formed C1–N3, C2–H4
Ea = 59.6 ± 0.7 kcal/mol, reaction energy -7.5 ± 0.7 kcal/mol

C[NH2:3].N=CCc1c[cH:1][cH:2]o1>>C[NH:3][CH:1]1C=C(CC=N)O[CH2:2]1
broken N3–H4; formed C1–N3, C2–H4
Ea = 62.0 ± 0.7 kcal/mol, reaction energy -1.8 ± 0.7 kcal/mol


C[NH2:3].OC[CH:1]=[NH:2]>>C[NH:3][CH:1](CO)[NH2:2]
broken N3–H4; formed C1–N3, N2–H4
Ea = 41.6 ± 0.4 kcal/mol, reaction energy -16.9 ± 0.4 kcal/mol

C[NH2:3].N=[CH:1][CH2:2]O>>C[NH:3][CH:1]=N.O[CH3:2]
broken C1–C2, N3–H4; formed C1–N3, C2–H4
Ea = 76.9 ± 0.5 kcal/mol, reaction energy -4.1 ± 0.4 kcal/mol


CN(C)[C:1](C)=[NH:2].C[NH2:3]>>CN(C)[C:1](C)([NH2:2])[NH:3]C
broken N3–H4; formed C1–N3, N2–H4
Ea = 47.4 ± 0.6 kcal/mol, reaction energy -5.7 ± 0.6 kcal/mol

C[C:1](=N)[N:2](C)C.C[NH2:3]>>C[C:1](=N)[NH:3]C.C[NH:2]C
broken C1–N2, N3–H4; formed C1–N3, N2–H4
Ea = 56.5 ± 0.6 kcal/mol, reaction energy -0.7 ± 0.6 kcal/mol

C[C:1](=N)[N:2](C)C.N[CH3:3]>>C[C:1](=N)[CH2:3]N.C[NH:2]C
broken C1–N2, C3–H4; formed C1–C3, N2–H4
Ea = 81.5 ± 0.6 kcal/mol, reaction energy 4.7 ± 0.6 kcal/mol


COc1c[cH:1]c(CC=N)c[cH:2]1.C[BH2:3]>>COC1=C[CH2:1]C(CC=N)=C[CH:2]1[BH:3]C
broken B3–H4; formed C1–H4, C2–B3
Ea = 34.4 ± 1.0 kcal/mol, reaction energy -3.7 ± 0.9 kcal/mol

CO[c:2]1cc[c:1](CC=N)cc1.C[BH2:3]>>CO[C@H:2]1C=C[C@:1](CC=N)([BH:3]C)C=C1
broken B3–H4; formed C1–B3, C2–H4
Ea = 34.6 ± 0.9 kcal/mol, reaction energy 6.1 ± 0.9 kcal/mol


CCC([CH3:1])=[NH:2].C[P:4](C)(C)=[CH2:3]>>CCC(=[CH2:1])[NH:2][P:4](C)(C)(C)[CH3:3]
broken C1–H5; formed N2–P4, H5–C3
Ea = 19.2 ± 0.7 kcal/mol, reaction energy -6.2 ± 0.7 kcal/mol

CC(=[NH:1])[CH2:2]C.C[P:4](C)(C)=[CH2:3]>>C/C([NH:1][P:4](C)(C)(C)[CH3:3])=[CH:2]\C
broken C2–H5; formed N1–P4, H5–C3
Ea = 22.0 ± 0.7 kcal/mol, reaction energy -1.9 ± 0.7 kcal/mol


CSCC=[NH:1].C[P:3](C)(C)=[CH2:2]>>CSC/C=[N:1]/[P:3](C)(C)(C)[CH3:2]
broken N1–H4; formed N1–P3, H4–C2
Ea = 14.2 ± 0.7 kcal/mol, reaction energy -8.9 ± 0.7 kcal/mol

C[P:5](C)(C)=[CH2:4].C[S:3][CH2:1]C=[NH:2]>>C[S:3][P:5](C)(C)(C)[CH2:4][NH:2]C=[CH2:1]
broken C1–S3; formed N2–C4, S3–P5
Ea = 44.3 ± 0.7 kcal/mol, reaction energy -8.4 ± 0.7 kcal/mol

CS[CH2:2][CH:1]=[NH:3].C[P:5](C)(C)=[CH2:4]>>CS[CH:2]1[CH2:1][NH:3][P:5](C)(C)(C)[CH2:4]1
broken C2–H6; formed C1–H6, C2–C4, N3–P5
Ea = 60.4 ± 0.7 kcal/mol, reaction energy -27.8 ± 0.7 kcal/mol


C[P:3](C)(C)=[CH2:2].N#CCCC=[NH:1]>>C[P:3](C)(C)(/[N:1]=C/CCC#N)[CH3:2]
broken N1–H4; formed N1–P3, H4–C2
Ea = 14.2 ± 0.8 kcal/mol, reaction energy -6.9 ± 0.8 kcal/mol

C[P:4](C)(C)=[CH2:3].N#CCC[CH:1]=[NH:2]>>C[P:4]1(C)(C)[NH:2][CH:1](CCC#N)[CH2:3]1
formed C1–C3, N2–P4
Ea = 15.1 ± 0.8 kcal/mol, reaction energy -23.5 ± 0.8 kcal/mol

C[P:3](C)(C)=[CH2:2].N#CCC[CH:1]=N>>C[P:3](C)(C)([C:1](=N)CCC#N)[CH3:2]
broken C1–H4; formed C1–P3, H4–C2
Ea = 30.3 ± 0.8 kcal/mol, reaction energy 4.1 ± 0.8 kcal/mol

C[P:3](C)(C)=[CH2:2].N#CCC[CH:1]=N>>C[P:3](C)C.N#CCC[C:1](=N)[CH3:2]
broken C1–H4, C2–P3; formed C1–C2, H4–C2
Ea = 54.2 ± 2.1 kcal/mol, reaction energy -32.1 ± 0.8 kcal/mol